Lowest calculated barriers found (electronic energies, gas phase; reactants and products apart; ±0.5 kcal/mol)

reactant: C=P.CS[SiH2]Cl
product: CSPC[SiH2]Cl
barrier: 18 kcal/mol
reaction energy: -26 kcal/mol

reactant: C=P.CS[SiH2]Cl
product: CSCP[SiH2]Cl
barrier: 29 kcal/mol
reaction energy: -13 kcal/mol

reactant: C=P.CS[SiH2]Cl
product: CS[SiH](Cl)CP
barrier: 32 kcal/mol
reaction energy: -36 kcal/mol

reactant: C=P.CS[SiH2]Cl
product: CS[SiH2]CPCl
barrier: 32 kcal/mol
reaction energy: -16 kcal/mol

reactant: C=P.CS[SiH2]Cl
product: CS[SiH2]PCCl
barrier: 43 kcal/mol
reaction energy: 2 kcal/mol

---

reactant: C=P.FC(F)(F)[SiH2]Cl
product: FC(F)(F)[SiH2]CPCl
barrier: 26 kcal/mol
reaction energy: -18 kcal/mol

reactant: C=P.FC(F)(F)[SiH2]Cl
product: CP[SiH](Cl)C(F)(F)F
barrier: 31 kcal/mol
reaction energy: -41 kcal/mol

reactant: C=P.FC(F)(F)[SiH2]Cl
product: FC(F)(F)[SiH2]PCCl
barrier: 38 kcal/mol
reaction energy: 0 kcal/mol

reactant: C=P.FC(F)(F)[SiH2]Cl
product: FC(F)(F)[SiH](Cl)CP
barrier: 48 kcal/mol
reaction energy: -37 kcal/mol

reactant: C=P.FC(F)(F)[SiH2]Cl
product: C=P[SiH](Cl)C(F)(F)F.[H][H]
barrier: 50 kcal/mol
reaction energy: -1 kcal/mol

---

reactant: C=P.FC[SiH2]Cl
product: FC[SiH](Cl)CP
barrier: 26 kcal/mol
reaction energy: -36 kcal/mol

reactant: C=P.FC[SiH2]Cl
product: FC[SiH2]CPCl
barrier: 31 kcal/mol
reaction energy: -16 kcal/mol

reactant: C=P.FC[SiH2]Cl
product: FCPC[SiH2]Cl
barrier: 41 kcal/mol
reaction energy: -33 kcal/mol

reactant: C=P.FC[SiH2]Cl
product: FC[SiH2]PCCl
barrier: 43 kcal/mol
reaction energy: 1 kcal/mol

reactant: C=P.FC[SiH2]Cl
product: FCCP[SiH2]Cl
barrier: 51 kcal/mol
reaction energy: -36 kcal/mol

---

reactant: C=P.N#CC[SiH2]Cl
product: CPN=C=C[SiH2]Cl
barrier: 23 kcal/mol
reaction energy: -16 kcal/mol

reactant: C=P.N#CC[SiH2]Cl
product: N#CC[SiH](Cl)CP
barrier: 25 kcal/mol
reaction energy: -37 kcal/mol

reactant: C=P.N#CC[SiH2]Cl
product: N#CC[SiH2]CPCl
barrier: 31 kcal/mol
reaction energy: -17 kcal/mol

reactant: C=P.N#CC[SiH2]Cl
product: PCN=C=C[SiH2]Cl
barrier: 33 kcal/mol
reaction energy: 1 kcal/mol

reactant: C=P.N#CC[SiH2]Cl
product: C=C=NCP[SiH2]Cl
barrier: 40 kcal/mol
reaction energy: 2 kcal/mol

reactant: C=P.N#CC[SiH2]Cl
product: C=P/N=C/C[SiH2]Cl
barrier: 52 kcal/mol
reaction energy: -14 kcal/mol